Computed reactant, transition state and product (electronic energies, gas phase; ±0.7 kcal/mol)

BrC#C[C@@H]1S[C@H]1CBr → BrC#C[CH-]/[S+]=C\CBr (ring opening)

Reactant (Å):
Br -0.076 4.668 -0.929
C -0.311 2.960 -0.450
C -0.469 1.813 -0.110
C -0.650 0.446 0.296
S -0.001 -0.055 1.930
C 0.504 -0.490 0.256
C 0.376 -1.898 -0.261
Br -1.319 -2.746 0.134
H -1.619 0.014 0.081
H 1.445 -0.038 -0.037
H 0.467 -1.905 -1.345
H 1.139 -2.538 0.171

Transition state (Å), 51.0 kcal/mol above it:
Br 0.119 3.805 -1.965
C -0.357 2.477 -0.868
C -0.668 1.600 -0.086
C -1.122 0.599 0.785
S -0.140 -0.078 2.033
C 0.859 -0.633 0.760
C 0.496 -1.562 -0.348
Br -1.090 -2.628 -0.040
H -2.089 0.154 0.592
H 1.839 -0.178 0.649
H 0.327 -1.050 -1.294
H 1.309 -2.275 -0.483

Product (Å), at 27.8 kcal/mol:
Br -1.544 1.627 -3.175
C -1.395 1.384 -1.412
C -1.272 1.172 -0.225
C -1.167 0.953 1.154
S -0.113 -0.020 1.974
C 0.999 -0.822 1.069
C 1.172 -0.829 -0.385
Br -0.019 -2.162 -1.257
H -1.831 1.466 1.834
H 1.571 -1.500 1.685
H 0.913 0.106 -0.863
H 2.171 -1.144 -0.663

Changing bonds at start, saddle and product (Å; atoms numbered as listed): C4–C6 1.49, 2.33, 2.80


C=Cc1nccc(C(C)=O)n1 → C=C=C1N=CCC(C(C)=O)=N1 ([1,5] hydrogen shift)

Reactant (Å):
C 1.802 1.077 -0.491
C 1.133 2.274 -0.307
N -0.155 2.332 0.037
C -0.786 1.162 0.197
N -0.227 -0.048 0.056
C 1.057 -0.079 -0.286
C -2.208 1.237 0.559
C -2.981 0.163 0.736
C 1.705 -1.432 -0.442
C 0.854 -2.640 -0.190
O 2.872 -1.497 -0.761
H 2.842 1.018 -0.770
H 1.638 3.223 -0.434
H -2.596 2.240 0.668
H -2.575 -0.831 0.618
H -4.022 0.268 0.996
H 0.419 -2.589 0.807
H 0.020 -2.656 -0.890
H 1.461 -3.533 -0.299

Transition state (Å), 91.2 kcal/mol above it:
C 1.036 1.041 0.112
C 0.660 1.858 -1.022
N -0.520 1.673 -1.539
C -1.156 0.653 -0.844
N -0.496 -0.559 -0.689
C 0.687 -0.327 -0.186
C -1.764 1.079 0.319
C -2.801 1.348 1.080
C 1.578 -1.483 0.167
C 1.108 -2.852 -0.225
O 2.611 -1.277 0.766
H 1.930 1.249 0.677
H 1.288 2.649 -1.409
H -0.359 1.258 0.738
H -3.807 1.204 0.710
H -2.673 1.718 2.086
H 0.247 -3.121 0.386
H 0.773 -2.862 -1.261
H 1.913 -3.562 -0.066

Product (Å), at 43.0 kcal/mol:
C 1.657 1.116 0.034
C 0.771 2.202 -0.492
N -0.491 2.111 -0.661
C -1.095 0.875 -0.349
N -0.369 -0.286 -0.032
C 0.896 -0.171 0.132
C -2.417 0.786 -0.391
C -3.715 0.706 -0.417
C 1.677 -1.411 0.455
C 0.940 -2.716 0.514
O 2.872 -1.311 0.648
H 2.538 0.985 -0.597
H 1.232 3.149 -0.752
H 2.052 1.390 1.017
H -4.238 0.444 -1.327
H -4.304 0.903 0.470
H 0.092 -2.641 1.191
H 0.533 -2.948 -0.470
H 1.625 -3.494 0.831

Changing bonds at start, saddle and product (Å; atoms numbered as listed): C7–H14 1.08, 1.48, 4.72; C1–H14 4.70, 1.54, 1.09